Calculated reactions, lowest barriers found (electronic energies, gas phase; products apart; ±3 kJ/mol)

product, reaction energy, barrier (kJ/mol)

**CCC(N)(N)C(C)(O)O**
CCC(N)(N)C(C)=O.O	51	196  (loss of water)
CCC(=N)C(C)(O)O.N	62	219  (loss of ammonia)
C.CCC(N)(N)C(=O)O	6	343  (loss of methane)